Dissociation, calculated (gas phase, electronic energies; products in contact; closed-shell steps only; from a machine-learned potential)

(barrier, reaction energy; kcal/mol)
- CON(C)C1=C=NCN1 → C/N=C1/C#[N+]CN1.C[O-]: 34.7 ± 2.1, +18.6 ± 2.1
- CN/C(=C\C(N)F)ON → C[NH+]=C=CC(N)F.N[O-]: 77.0 ± 2.1, +71.6 ± 2.1
- CO[C@@H](CN)[C@@](N)(O)Cl → COC(CN)C(=[NH2+])O.[Cl-]: 14.2 ± 0.6, -0.8 ± 0.6
- C/C=C(/N[C@@H](C)Br)[C@H](C)OC → C/C=[NH+]/C(=C/C)C(C)OC.[Br-]: 31.4 ± 0.8, +12.1 ± 0.8
- C[C@@H]1CN[C@]1(C)Br → CC1=[NH+]CC1C.[Br-]: 14.1 ± 0.6, +6.9 ± 0.6
- CC[C@@H](O)CC[SiH2][C@@](N)(F)Br → CCC(O)CC[SiH2]C(=[NH2+])F.[Br-]: 17.8 ± 0.8, +3.7 ± 0.8
- CON(C)C1=C=NCN1 → C/N=C1\C#[N+]CN1.C[O-]: 24.1 ± 2.1, +15.9 ± 2.1
- C/N=N\C(F)SN → CN=[N+]=CF.N[S-]: 42.2 ± 2.1, +33.5 ± 2.1
- CP(C)COONSO → CP(C)C[O-].O=[NH+]SO: 17.8 ± 2.1, -0.5 ± 0.7